Computed reactant, transition state and product (gas phase, electronic energies; machine-learned potential, ±0.6 kcal/mol)

CCSCC(C)=C=O → C=C(C)C=O.CC=S

Start (Å)
C 2.19 0.53 0.98
C 1.01 -0.33 1.42
S -0.53 0.58 1.65
C -0.85 1.10 -0.07
C -1.01 -0.04 -1.03
C -2.18 -0.98 -0.90
C -0.08 -0.24 -1.93
O 0.75 -0.41 -2.74
H 2.02 0.97 -0.00
H 2.36 1.34 1.69
H 3.09 -0.08 0.91
H 1.20 -0.78 2.39
H 0.83 -1.14 0.71
H -0.08 1.79 -0.39
H -1.79 1.66 -0.01
H -3.11 -0.44 -1.07
H -2.12 -1.79 -1.63
H -2.21 -1.41 0.10

Saddle point (Å), 48.4 kcal/mol above the start
C 2.29 0.82 1.05
C 1.01 0.07 1.36
S -0.42 0.89 1.74
C -1.15 1.11 -0.53
C -1.06 -0.17 -1.01
C -2.19 -1.17 -0.88
C 0.26 -0.72 -1.11
O 0.99 -1.26 -1.86
H 2.08 1.72 0.47
H 2.77 1.13 1.98
H 2.99 0.20 0.50
H 1.14 -0.90 1.83
H 0.69 -0.50 0.11
H -0.34 1.81 -0.70
H -2.12 1.54 -0.34
H -3.13 -0.63 -0.83
H -2.21 -1.84 -1.74
H -2.09 -1.77 0.02

Product (Å), 13.5 kcal/mol from the start
C 2.53 0.02 1.59
C 1.25 -0.28 2.27
S 0.01 0.74 2.46
C -1.74 1.49 -1.10
C -1.25 0.24 -1.18
C -2.07 -0.98 -1.43
C 0.20 0.07 -0.99
O 0.76 -1.00 -1.03
H 2.59 1.06 1.30
H 3.37 -0.23 2.24
H 2.61 -0.62 0.70
H 1.15 -1.30 2.66
H 0.76 1.00 -0.81
H -1.07 2.32 -0.90
H -2.79 1.71 -1.22
H -3.12 -0.73 -1.58
H -1.70 -1.51 -2.31
H -1.98 -1.67 -0.59

Changing bonds at start, saddle and product (Å; atoms numbered as listed): C2-H13 1.09, 1.41, 3.37; S3-C4 1.82, 2.40, 4.03; C7-H13 2.93, 1.31, 1.10